Calculated reaction path (gas phase, no zero-point energy; ±0.02 eV)

CO/C(=N/N)C(O)C#N → CO/C(=C\C#N)N=N.O (loss of water)

Start (Å)
C -1.15 0.39 2.10
O -0.20 -0.33 1.32
C -0.17 -0.03 0.01
N -0.90 0.89 -0.49
N -0.78 1.06 -1.88
C 0.81 -0.85 -0.79
O 1.89 -0.06 -1.27
C 1.30 -2.03 -0.06
N 1.72 -2.95 0.50
H -1.08 -0.01 3.10
H -2.15 0.25 1.70
H -0.92 1.46 2.09
H -1.29 1.89 -2.11
H 0.20 1.20 -2.14
H 0.28 -1.18 -1.69
H 2.41 0.23 -0.52

Saddle point (Å), 2.22 eV above the start
C -1.22 0.39 2.14
O -0.47 -0.54 1.37
C -0.37 -0.26 0.05
N -1.03 0.76 -0.49
N -0.54 1.09 -1.67
C 0.51 -1.01 -0.74
O 1.78 0.27 -1.58
C 1.36 -2.00 -0.14
N 2.05 -2.79 0.34
H -1.11 0.06 3.17
H -2.26 0.39 1.85
H -0.81 1.40 2.02
H -1.07 1.86 -2.06
H 0.70 0.82 -1.77
H 0.21 -1.20 -1.76
H 2.23 0.71 -0.85

Product (Å), 0.56 eV from the start
C -1.55 0.29 2.25
O -0.74 -0.66 1.55
C -0.35 -0.37 0.31
N -1.11 0.63 -0.35
N -0.48 1.27 -1.22
C 0.60 -1.09 -0.32
O 1.90 0.61 -2.92
C 1.26 -2.16 0.34
N 1.81 -3.04 0.87
H -1.63 -0.10 3.25
H -2.53 0.37 1.79
H -1.07 1.27 2.26
H -1.15 1.92 -1.65
H 1.35 1.05 -2.26
H 0.85 -0.89 -1.35
H 2.81 0.83 -2.69

Bond lengths, start to saddle to product (Å; atoms in order): N5–H14 1.01, 1.28, 2.13; C6–O7 1.42, 1.98, 3.38; O7–H14 2.28, 1.22, 0.96


CC1=COC12CCC2 → CC(C=O)=C1CCC1 (ring opening)

Start (Å)
C -0.76 -0.73 1.93
C -0.38 -1.09 0.54
C -0.34 -2.18 -0.24
O 0.15 -1.58 -1.40
C 0.16 -0.33 -0.65
C 1.44 0.49 -0.54
C 0.55 1.75 -0.55
C -0.56 0.90 -1.21
H 0.07 -0.25 2.44
H -1.04 -1.62 2.49
H -1.60 -0.04 1.94
H -0.56 -3.23 -0.21
H 2.09 0.30 0.32
H 2.02 0.40 -1.46
H 0.28 2.07 0.45
H 0.91 2.61 -1.11
H -0.48 0.91 -2.29
H -1.60 1.06 -0.91

Saddle point (Å), 1.23 eV above the start
C -1.28 -0.83 1.64
C -0.40 -1.09 0.47
C 0.05 -2.23 -0.15
O 0.44 -1.94 -1.35
C 0.10 -0.15 -0.50
C 1.50 0.42 -0.66
C 0.84 1.81 -0.48
C -0.51 1.17 -0.91
H -0.80 -0.21 2.40
H -1.57 -1.77 2.10
H -2.20 -0.32 1.34
H 0.15 -3.24 0.23
H 2.25 0.08 0.05
H 1.86 0.31 -1.68
H 0.81 2.12 0.56
H 1.21 2.62 -1.10
H -0.63 1.22 -1.99
H -1.44 1.46 -0.42

Product (Å), -0.97 eV from the start
C -1.71 -1.17 0.95
C -0.34 -1.05 0.34
C 0.49 -2.26 0.31
O 1.61 -2.33 -0.16
C 0.13 0.10 -0.17
C 1.44 0.50 -0.79
C 0.98 1.98 -0.71
C -0.43 1.50 -0.28
H -1.65 -1.49 1.99
H -2.31 -1.91 0.41
H -2.24 -0.22 0.92
H 0.03 -3.16 0.76
H 2.34 0.22 -0.24
H 1.55 0.13 -1.81
H 1.49 2.54 0.08
H 1.02 2.55 -1.63
H -1.18 1.59 -1.06
H -0.84 1.92 0.64

Bond lengths, start to saddle to product (Å; atoms in order): O4–C5 1.46, 2.01, 2.84